Loss of hydrogen bromide: 10 computed examples (gas phase, no zero-point energy; products apart; closed-shell steps only; from a machine-learned potential)

reaction energy, barrier in kJ/mol
- CC1(Br)C(=S)CCN1SCO → Br.C=C1C(=S)CCN1SCO: 93 ± 3, 89 ± 3
- CC1=CCCC[C@H]1[C@H](S)Br → Br.CC1=CCCC/C1=C\S: 49 ± 3, 172 ± 3
- C=C[C@](O)(C#N)[C@H](F)[C@@H](O)Br → Br.C=C[C@](O)(C#N)[C@H](F)C=O: 69 ± 3, 183 ± 3
- [SiH3][C@H]1[C@H](Br)[C@@H](P)C[C@H]1S → Br.[SiH3][C@H]1C=C(P)C[C@H]1S: 71 ± 3, 184 ± 3
- [SiH3][C@H]1[C@H](Br)[C@@H](P)C[C@H]1S → Br.[SiH3]C1=C[C@@H](P)C[C@H]1S: 62 ± 3, 185 ± 3
- C#CC(Br)(COC)CC(C)C → Br.C#C/C(=C/OC)CC(C)C: 43 ± 3, 191 ± 9
- CC[C@](Cl)(Br)[C@H](C)C=O → Br.C/C=C(/Cl)C(C)C=O: 74 ± 3, 198 ± 3
- CC1(Br)CCCC(=O)OC1=O → Br.C=C1CCCC(=O)OC1=O: 75 ± 3, 234 ± 3
- C=CC(N/C=C/Br)[Si](C)(C)C → Br.C#CNC(C=C)[Si](C)(C)C: 151 ± 3, 311 ± 4
- CSC[C@H]1C[C@H]1Br → Br.CSCC1C=C1: 186 ± 2, 321 ± 2